Calculated reactions, lowest barriers found (gas phase, no zero-point energy; relative to separate molecules; products apart, ions in contact; closed-shell steps only)

Reactions of N#CCC([O-])C#N
→ N#CCC=O.[C-]#N: Ea = 7.2 ± 0.5 kcal/mol, ΔE = 5.0 ± 0.5 kcal/mol
→ N#C[CH-]C(O)C#N: Ea = 28.6 ± 0.5 kcal/mol, ΔE = 5.7 ± 0.5 kcal/mol
→ C=CC#N.N#C[O-]: Ea = 45.5 ± 0.5 kcal/mol, ΔE = -15.2 ± 0.5 kcal/mol

---

Reactions of COC1C/C1=C/O
→ CO.O=CC1=CC1: Ea = 43.5 ± 0.3 kcal/mol, ΔE = 22.9 ± 0.3 kcal/mol
→ C=O.OCC1=CC1: Ea = 64.4 ± 0.3 kcal/mol, ΔE = 27.3 ± 0.3 kcal/mol

---

Reactions of C=C(C=O)N=N.S=C1CNCN1
→ N=N/C(=C/O)CSC1=NCNC1: Ea = 2.0 ± 0.8 kcal/mol, ΔE = -15.4 ± 0.8 kcal/mol
→ C=C(N=N)C(O)SC1=NCNC1: Ea = 7.2 ± 0.8 kcal/mol, ΔE = -7.1 ± 0.8 kcal/mol
→ N=NC1=COC2(CNCN2)SC1: Ea = 9.8 ± 0.9 kcal/mol, ΔE = -16.2 ± 0.8 kcal/mol
→ C/C(C=O)=N\NC1NCNC1=S: Ea = 18.1 ± 0.9 kcal/mol, ΔE = -36.0 ± 0.8 kcal/mol

---

Reactions of NCC1CNNCO1
→ C=NNCC(O)CN: Ea = 64.8 ± 0.6 kcal/mol, ΔE = 2.9 ± 0.6 kcal/mol

---

Reactions of S=C1NCN[C@H]2C=C[C@@H]12
→ SC1=NCN[C@H]2C=C[C@@H]12: Ea = 39.5 ± 0.7 kcal/mol, ΔE = 9.8 ± 0.6 kcal/mol
→ S=C1/C=C/C=C\NCN1: Ea = 41.3 ± 0.7 kcal/mol, ΔE = 18.2 ± 0.6 kcal/mol
→ S/C1=C/C=C\C=N/CN1: Ea = 46.5 ± 0.7 kcal/mol, ΔE = 5.1 ± 0.6 kcal/mol
→ N=CNC(=S)C1C=CC1: Ea = 50.4 ± 0.7 kcal/mol, ΔE = 7.8 ± 0.6 kcal/mol
→ C=N[C@H]1C=C[C@H]1C(N)=S: Ea = 54.2 ± 0.6 kcal/mol, ΔE = 13.3 ± 0.6 kcal/mol
→ S\C1=C/C=C\C=N\CN1: Ea = 56.4 ± 0.7 kcal/mol, ΔE = 45.5 ± 0.6 kcal/mol
→ [S-]C1=NC[NH2+][C@H]2C=C[C@@H]12: Ea = 63.9 ± 0.7 kcal/mol, ΔE = 39.6 ± 0.6 kcal/mol
→ C=CC1C=NCNC1=S: Ea = 88.4 ± 0.6 kcal/mol, ΔE = -10.2 ± 0.6 kcal/mol

---

Reactions of CPCC(C)(F)/C=N/CS
→ CPCC(C)(F)/C=[NH+]/C[S-]: Ea = 34.1 ± 0.7 kcal/mol, ΔE = 22.3 ± 0.7 kcal/mol

---

Reactions of C=CC(O)(O)C/C=N/C
→ C=CC(=O)O.C=CNC: Ea = 26.1 ± 0.6 kcal/mol, ΔE = 1.4 ± 0.6 kcal/mol
→ C=CC(=O)C/C=N/C.O: Ea = 41.9 ± 0.6 kcal/mol, ΔE = 7.3 ± 0.6 kcal/mol
→ C=C/C(O)=C/C=N/C.O: Ea = 54.7 ± 0.7 kcal/mol, ΔE = 1.1 ± 0.6 kcal/mol
→ CC1N(C)C=CC1(O)O: Ea = 58.8 ± 0.6 kcal/mol, ΔE = -11.0 ± 0.6 kcal/mol
→ C=C=C(O)C/C=N/C.O: Ea = 78.0 ± 0.6 kcal/mol, ΔE = 30.8 ± 0.6 kcal/mol
→ C/N=C/CC(=O)O.C=C: Ea = 81.9 ± 0.6 kcal/mol, ΔE = -0.7 ± 0.6 kcal/mol

---

Reactions of C=C1C=C(O)C1O
→ C=C=C/C(O)=C/O: Ea = 37.3 ± 0.3 kcal/mol, ΔE = 2.2 ± 0.3 kcal/mol
→ C=C(C=C=O)CO: Ea = 73.1 ± 0.3 kcal/mol, ΔE = -12.7 ± 0.3 kcal/mol
→ C=C1C[C@]2(O)O[C@H]12: Ea = 75.5 ± 0.3 kcal/mol, ΔE = 15.8 ± 0.3 kcal/mol
→ CC1=CC(=O)C1O: Ea = 76.4 ± 0.4 kcal/mol, ΔE = -14.1 ± 0.3 kcal/mol
→ CC1=CC(O)=C1O: Ea = 86.0 ± 0.3 kcal/mol, ΔE = 33.9 ± 0.3 kcal/mol

---

Reactions of CN[Si@]1(O)C[C@]1(C)C(Cl)=C=N
→ CN[Si](C)(O)/C(C)=C(/Cl)C#N: Ea = 35.0 ± 2.2 kcal/mol, ΔE = -51.0 ± 0.8 kcal/mol
→ CN[Si](=O)CC(C)C(Cl)=C=N: Ea = 43.9 ± 0.8 kcal/mol, ΔE = -11.9 ± 0.8 kcal/mol
→ CN[Si]1(O)C=C1C.NC#CCl: Ea = 60.9 ± 0.8 kcal/mol, ΔE = 41.8 ± 0.8 kcal/mol

---

Reactions of CON(C)C(C)CSC
→ C/N=C(\C)CSC.CO: Ea = 58.9 ± 0.6 kcal/mol, ΔE = -20.5 ± 0.6 kcal/mol
→ C=NC(C)CSC.CO: Ea = 60.2 ± 0.6 kcal/mol, ΔE = -16.4 ± 0.6 kcal/mol
→ C=O.CNC(C)CSC: Ea = 76.7 ± 0.7 kcal/mol, ΔE = -18.2 ± 0.6 kcal/mol

---

Reactions of CC#C/N=C(\F)PN
→ CC#CN=C=[PH](N)F: Ea = 40.9 ± 0.6 kcal/mol, ΔE = 38.7 ± 0.6 kcal/mol
→ CC#CN/C(F)=P/N: Ea = 51.1 ± 0.6 kcal/mol, ΔE = 10.7 ± 0.6 kcal/mol
→ CC#CN=C=PN.F: Ea = 53.9 ± 0.6 kcal/mol, ΔE = 25.5 ± 0.6 kcal/mol

---

Reactions of CCC1(C)CN=C(C)S1
→ CCC(C)/C=N\C(C)=S: Ea = 69.4 ± 0.7 kcal/mol, ΔE = 19.7 ± 0.6 kcal/mol
→ C=C=NCC(C)(S)CC: Ea = 70.7 ± 0.6 kcal/mol, ΔE = 36.1 ± 0.6 kcal/mol
→ C=C1NCC(C)(CC)S1: Ea = 71.0 ± 0.6 kcal/mol, ΔE = 12.3 ± 0.6 kcal/mol
→ C=C(CC)C/N=C(/C)S: Ea = 73.7 ± 0.6 kcal/mol, ΔE = 25.1 ± 0.6 kcal/mol
→ C=C(CC)CNC(C)=S: Ea = 79.7 ± 0.7 kcal/mol, ΔE = 14.7 ± 0.6 kcal/mol
→ CC/C(C)=C\NC(C)=S: Ea = 89.5 ± 0.6 kcal/mol, ΔE = 10.5 ± 0.6 kcal/mol
→ CC1=NCC(C)(S)CC1: Ea = 90.1 ± 0.6 kcal/mol, ΔE = 5.2 ± 0.6 kcal/mol